Calculated reactions, lowest barriers found (electronic energies, gas phase; products apart; ±0.02 eV)

reaction, barrier, reaction energy (eV)
CNC([SiH3])/N=C\F>>F.[C-]#[N+]C([SiH3])NC,2.28,+0.84
CNC([SiH3])/N=C\F>>C=N.FC/N=C/[SiH3],2.30,+1.00
C=C=C(CF)CC(=C)C>>C#CC1(CF)CC1(C)C,2.09,+0.26
NCN=C=C=CC(S)CN>>C=N.NCN=C=C/C=C\S,1.74,+0.28
NCN=C=C=CC(S)CN>>C#C/C=N\CN.NCC=S,1.83,+0.88
NCN=C=C=CC(S)CN>>NC/N=C/C1=CC(CN)S1,2.73,-0.91
NCN=C=C=CC(S)CN>>CN.NCN=C=C=CC=S,3.27,+1.03
FCC1(Cl)COCO1>>Cl.F/C=C1\COCO1,1.86,+1.00
FCC1(Cl)COCO1>>Cl.FCC1=COCO1,1.90,+0.92
FCC1(Cl)COCO1>>Cl.F/C=C1/COCO1,1.91,+1.00
FCC1(Cl)COCO1>>FC1(CCl)COCO1,2.13,-0.29
FCC1(Cl)COCO1>>FC1(Cl)COCOC1,3.40,-0.08
FCC1(Cl)COCO1>>FC1(Cl)CCOCO1,3.97,-0.45